C#CCCC=N with 4 partners: lowest computed barriers found (gas phase, no zero-point energy; relative to separate molecules; closed-shell steps only; from a machine-learned potential, ±0.6 kcal/mol)

| partner | products | barrier (kcal/mol) | reaction energy (kcal/mol) |
|---|---|---|---|
| methanol | C#CCCC(N)OC | 41.1 | -17.1 |
| methyl hydroperoxide | C=C(CCC=N)OOC | 47.4 | -34.3 |
| methyl vinyl ether | C#CCC/C=N\C(C)OC | 54.0 | -18.2 |
| methanethiol | C=C(CCC=N)SC | 58.0 | -35.7 |